Calculated reactions, lowest barriers found (gas phase, no zero-point energy; products apart; ±2 kJ/mol)

{
 "reactant": "C[C@@](N)(CCl)[C@H](N)F",
 "reactions_kj_mol": [
  {
   "product": "CC(N)(C=N)CCl.F",
   "barrier": 185,
   "reaction_energy": 75,
   "type": "loss of hydrogen fluoride"
  },
  {
   "product": "CC(=N)C(N)F.CCl",
   "barrier": 444,
   "reaction_energy": 91,
   "type": "loss of chloromethane"
  }
 ]
}

{
 "reactant": "CS[C@@]1(S)C[C@H]2O[C@H]21",
 "reactions_kj_mol": [
  {
   "product": "CS.S=C1C[C@H]2O[C@@H]12",
   "barrier": 154,
   "reaction_energy": 89,
   "type": "loss of methanethiol"
  },
  {
   "product": "CSC1(CC=O)CS1",
   "barrier": 233,
   "reaction_energy": -129
  },
  {
   "product": "CSC(=S)[C@@H]1O[C@@H]1C",
   "barrier": 271,
   "reaction_energy": -84
  }
 ]
}